Partners for CC(=O)C[Si](C)(C)Cl: lowest computed barriers found (gas phase, no zero-point energy; reactants and products apart; ±0.7 kcal/mol)

- hydroxyborane → CC(C[Si](C)(C)Cl)OBO (barrier 10.3 kcal/mol, reaction energy -47.0 kcal/mol)
- borane → BC.CC(=O)C[SiH](C)Cl (barrier 12.2 kcal/mol, reaction energy 0.2 kcal/mol)
- hydrogen bromide → CC(O)(Br)C[Si](C)(C)Cl (barrier 14.3 kcal/mol, reaction energy -7.0 kcal/mol)
- vinyl alcohol → CC(O)(CC=O)C[Si](C)(C)Cl (barrier 19.3 kcal/mol, reaction energy -17.1 kcal/mol)
- hydrogen chloride → CC(O)(Cl)C[Si](C)(C)Cl (barrier 22.6 kcal/mol, reaction energy -6.2 kcal/mol)
- phosphaethene → CPO/C(C)=C\[Si](C)(C)Cl (barrier 23.1 kcal/mol, reaction energy -22.5 kcal/mol)
- formic acid → CC(O)(C[Si](C)(C)Cl)OC=O (barrier 33.6 kcal/mol, reaction energy -6.0 kcal/mol)
- methanol → COC(C)(O)C[Si](C)(C)Cl (barrier 38.5 kcal/mol, reaction energy -7.7 kcal/mol)
- performic acid → C/C(=C\[Si](C)(C)Cl)OC(O)OO (barrier 39.5 kcal/mol, reaction energy 12.9 kcal/mol)
- 1,3-butadiene → C=CC(C)O/C(C)=C\[Si](C)(C)Cl (barrier 41.4 kcal/mol, reaction energy -1.2 kcal/mol)
- pyridine → C[C@]1(C[Si](C)(C)Cl)O[C@@H]2C=C[C@H]1C=N2 (barrier 41.8 kcal/mol, reaction energy 21.5 kcal/mol)
- isoprene → C=C=C(C)CC(C)(O)C[Si](C)(C)Cl (barrier 49.4 kcal/mol, reaction energy 7.0 kcal/mol)